[1,5] hydrogen shift: 6 computed examples (gas phase, no zero-point energy; closed-shell steps only)

(reaction energy; kcal/mol)
FC/C=C(/c1cccs1)C1CC1 → F/C=C/C(=C1\CC=CS1)C1CC1: 15.7 ± 0.8
CSC1=CCC=N1 → CSC1=NCC=C1: -6.8 ± 0.5
CC(=O)C/C=C\C=C/N → CC(=O)CC/C=C\C=N: 2.3 ± 0.6
CS(=O)(=O)/C=C(\N)C1CC1 → CS(=O)(O)=CC(=N)C1CC1: 42.0 ± 0.7
CC(C)/C(=C\C#N)C1CC1 → CC(C)=C(C=C=N)C1CC1: 26.0 ± 0.7
O=C/C=C/C1CC1 → O/C=C/C=C1CC1: 18.0 ± 0.3